Computed activation energies (electronic energies, gas phase; relative to separate molecules; closed-shell steps only; from a machine-learned potential)

O=C1CCC(Cl)CO1
1. Cl.O=C1CC=CCO1; barrier 59.9 ± 0.6 kcal/mol  (loss of hydrogen chloride)
2. OC1=CCC(Cl)CO1; barrier 69.7 ± 0.6 kcal/mol  ([1,3] hydrogen shift)
3. O=CCCC(Cl)C=O; barrier 71.3 ± 0.6 kcal/mol
4. O=C1CC(Cl)CCO1; barrier 73.2 ± 0.6 kcal/mol
5. O=C=CCC(Cl)CO; barrier 74.8 ± 0.6 kcal/mol
6. O=C1CC(CCl)CO1; barrier 76.5 ± 0.6 kcal/mol
7. C=C(Cl)CCC(=O)O; barrier 77.7 ± 0.6 kcal/mol

C=CC1=CNO1.O=C1SOC2=CSSON12
1. O=C1SO[C@]23[C@@H]4NOC4=CC[C@H]2SSON13; barrier 27.6 ± 1.1 kcal/mol  ([4+2] cycloaddition)
2. C=C[C@@]1([C@]23CSSON2C(=O)SO3)C=NO1; barrier 31.0 ± 1.1 kcal/mol  (addition)
3. C=C=C1ON[C@@H]1[C@]1(O)SOc2csson21; barrier 47.9 ± 1.1 kcal/mol  (addition)

C[O+]=C1C=CC(=C2CCC2[N+](=O)[O-])C=C1
1. COc1ccc(C2=CCC2[N+](=O)O)cc1; barrier 27.6 ± 1.1 kcal/mol  ([1,5] hydrogen shift)

CSCC(C)(Cl)/C=C(/N)O
1. CSC/C(C)=C\C(N)=O.Cl; barrier 5.8 ± 0.7 kcal/mol  (loss of hydrogen chloride)
2. C/C(Cl)=C\C(N)=O.CSC; barrier 58.3 ± 0.7 kcal/mol
3. C.CSC/C(Cl)=C\C(N)=O; barrier 63.5 ± 0.7 kcal/mol  (loss of methane)
4. CSCC(C)(Cl)CC(=N)O; barrier 64.7 ± 0.7 kcal/mol  ([1,3] hydrogen shift)

CC[C@@](C#N)(C=N)[C@H](O)OC
1. CCC(=C=N)C=N.COC=O; barrier 40.8 ± 0.8 kcal/mol
2. CCC(C#N)(C=N)C=O.CO; barrier 46.0 ± 0.8 kcal/mol  (loss of methanol)
3. C=C.COC(O)/C(C#N)=C/N; barrier 60.9 ± 0.8 kcal/mol  (loss of ethylene)
4. C=C.COC(O)C(=C=N)C=N; barrier 68.6 ± 0.8 kcal/mol  (loss of ethylene)
5. CC[C@]1([C@H](O)OC)C=NC1=N; barrier 90.9 ± 0.9 kcal/mol
6. C#N.CC[C@H](C#N)[C@H](O)OC; barrier 95.1 ± 0.8 kcal/mol  (loss of hydrogen cyanide)

CCC[C@@H](O)[C@]1(F)CO1
1. CCCC(O)CC(=O)F; barrier 57.8 ± 2.1 kcal/mol
2. CCC[C@@H](O)[C@@H](F)C=O; barrier 60.0 ± 0.6 kcal/mol
3. CCC/C(O)=C(\F)CO; barrier 74.7 ± 0.6 kcal/mol
4. CCC.O=CC1(F)CO1; barrier 94.7 ± 0.6 kcal/mol

N[C@@H]1NC[C@H]1OC(=S)Cl
1. N=CC(CN)OC(=S)Cl; barrier 56.9 ± 0.6 kcal/mol

C[C@@H]1OC(=O)[C@@H]1N
1. C/C=C\N.O=C=O; barrier 38.3 ± 0.5 kcal/mol  (retro-[2+2] cycloaddition)
2. C[C@@H]1O[C@@H]1N.[C-]#[O+]; barrier 59.0 ± 0.5 kcal/mol  (loss of carbon monoxide)
3. C=CO/C(O)=C/N; barrier 70.1 ± 0.5 kcal/mol
4. CC(O)C(N)=C=O; barrier 80.5 ± 0.5 kcal/mol